Computed reactions, easiest found (gas phase, no zero-point energy; reactants and products apart; from a machine-learned potential)

reaction, reaction energy, barrier (kcal/mol)
FC1O[SiH2]1.OC(Br)CCS -> F.O=C[SiH2]OC(Br)CCS | -30 ± 1 | 13 ± 1
FC1O[SiH2]1.OC(Br)CCS -> FCO[SiH2]OC(Br)CCS | -74 ± 1 | 13 ± 1
C=C(C)/C=C(\N)OC -> COC(=N)C=C(C)C | -13 ± 1 | 24 ± 1
C=C(C)/C=C(\N)OC -> C=C(C)C=C=N.CO | 24 ± 1 | 56 ± 1
C=C(C)/C=C(\N)OC -> C=C(C)C(C)C(N)=O | -35 ± 1 | 61 ± 2
C=C(C)/C=C(\N)OC -> C.C=C=CC(=N)OC | 21 ± 1 | 76 ± 1
C=CN(C)CO.O=CC1(F)NS1 -> CN(CO)C1CS1.N=C(F)C=O | -19 ± 1 | 33 ± 2